Computed barriers and reaction energies (gas phase, no zero-point energy; products apart; closed-shell steps only; from a machine-learned potential, ±0.5 kcal/mol)

COCCC1=C[CH2:1][CH:2]=[CH:3][O:4]1 → COCCC(C=[CH2:1])=[O:4].[CH:2]#[CH:3] (retro-[4+2] cycloaddition): broken C1-C2, C3-O4; ΔE = 45 kcal/mol, activation energy 73 kcal/mol

COCC[C:1]1=C[CH2:2][CH:3]=[CH:4]O1 → COCC[C@@:1]12C=[CH:2][CH2:3][C@@H:4]1O2 (rearrangement): broken C2-H5; formed C1-C4, C3-H5; ΔE = 13 kcal/mol, activation energy 80 kcal/mol

COC[CH2:1]C1=[CH:2]C[CH:3]=[CH:4]O1 → COC/[CH:1]=C1\O[CH2:4][C@@H:3]2C[C@H:2]12 (rearrangement): broken C1-H5; formed C2-C3, C4-H5; ΔE = 12 kcal/mol, activation energy 87 kcal/mol